Calculated start, saddle point and product (gas phase, electronic energies; ±1.4 kcal/mol)

C=C(CC)/C(=C\CS)OC → CCC1=C(OC)CCSC1

24
reactant, positions in Å
C 1.07 1.68 -0.44
C 0.82 0.38 -0.32
C 1.81 -0.66 -0.78
C 1.67 -1.00 -2.27
C -0.46 -0.11 0.24
C -1.04 0.28 1.39
C -0.48 1.30 2.32
S -1.48 2.83 2.39
O -0.97 -1.09 -0.57
C -2.16 -1.73 -0.14
H 2.03 2.03 -0.83
H 0.35 2.44 -0.17
H 1.69 -1.57 -0.19
H 2.82 -0.29 -0.59
H 2.40 -1.75 -2.56
H 1.83 -0.10 -2.87
H 0.67 -1.37 -2.48
H -1.98 -0.15 1.68
H 0.55 1.55 2.08
H -0.51 0.93 3.34
H -1.56 3.01 1.06
H -2.01 -2.21 0.83
H -2.38 -2.49 -0.89
H -2.99 -1.03 -0.07

24
transition state, 47.8 kcal/mol above the reactant
C 1.19 1.71 -0.13
C 0.89 0.39 -0.22
C 1.77 -0.56 -1.00
C 1.46 -0.62 -2.49
C -0.36 -0.11 0.29
C -1.13 0.43 1.41
C -0.44 1.26 2.47
S -0.94 2.97 2.15
O -0.86 -1.09 -0.46
C -2.12 -1.67 -0.13
H 2.11 2.07 -0.57
H 0.53 2.42 0.36
H 1.70 -1.56 -0.57
H 2.80 -0.23 -0.86
H 2.15 -1.28 -3.00
H 1.55 0.38 -2.94
H 0.45 -0.97 -2.66
H -1.72 -0.37 1.86
H 0.64 1.13 2.46
H -0.79 0.93 3.45
H -1.89 1.15 0.97
H -2.06 -2.22 0.80
H -2.33 -2.36 -0.95
H -2.89 -0.91 -0.07

24
product, -14.0 kcal/mol relative to the reactant
C 0.49 1.84 0.17
C 0.51 0.40 -0.24
C 1.35 -0.01 -1.41
C 0.85 0.59 -2.72
C -0.23 -0.44 0.50
C -0.94 0.04 1.73
C 0.06 0.69 2.68
S 0.91 2.11 1.93
O -0.22 -1.80 0.25
C -1.50 -2.31 -0.11
H 1.23 2.41 -0.39
H -0.48 2.30 -0.02
H 1.35 -1.10 -1.47
H 2.37 0.31 -1.23
H 1.48 0.27 -3.55
H 0.87 1.68 -2.70
H -0.17 0.27 -2.93
H -1.41 -0.80 2.24
H 0.80 -0.04 2.98
H -0.44 1.06 3.57
H -1.73 0.77 1.48
H -2.24 -2.11 0.67
H -1.38 -3.38 -0.23
H -1.83 -1.87 -1.05

Bond lengths, start to saddle to product (Å; atoms in order): S8–H21 1.34, 2.36, 2.99; C1–S8 3.98, 3.37, 1.83; C6–H21 2.80, 1.13, 1.09